Calculated relative energies of isomers, kcal/mol (gas phase, electronic energies; best shapes found; from a machine-learned potential, ±0.8 kcal/mol)

C=N[C@@]1(N)C(=S)C[C@@H](O)[C@H]1C  0.0
C=N[C@@]1(N)C(=S)C[C@H](O)[C@H]1C  2.6
C=N[C@@](N)(C(=C)S)[C@H](C)C=O  17.6